Easiest computed reactions found for N=CC(F)(F)F, by partner (gas phase, no zero-point energy; relative to separate molecules; ±0.7 kcal/mol)

barrier and reaction energy in kcal/mol
acetic acid → CC(=O)OC(N)C(F)(F)F   13.0   -18.9
1-methoxybutadiene → CO[C@@H]1C=CC[C@@H](C(F)(F)F)N1   16.9   -40.9
vinyl alcohol → NC(CC=O)C(F)(F)F   17.6   -31.6
furan → FC(F)(F)[C@@H]1N[C@@H]2C=C[C@H]1O2   22.1   -6.9
1,3-butadiene → FC(F)(F)C1CC=CCN1   23.7   -37.8
pyrrole → FC(F)(F)[C@@H]1N[C@H]2C=C[C@@H]1N2   24.7   2.2
dimethylamine → CN(C)C(N)C(F)(F)F   30.9   -21.9
methanol → COC(N)C(F)(F)F   40.0   -20.1
methyl vinyl ether → COC(C)/N=C/C(F)(F)F   48.6   -23.2
hydrogen cyanide → N=C/N=C\C(F)(F)F   54.2   -4.1